Computed reactions and their energies (gas phase, no zero-point energy; relative to the pair in contact; machine-learned potential, ±1.1 kcal/mol)

Cl/[SiH:1]=C1\C=CC=[S+]1.[CH3:2][OH:3]>>Cl[SiH:1](c1cccs1)[CH2:2][OH2+:3]
broken H4-C2; formed Si1-C2, H4-O3
energy change -13.5 kcal/mol


COC(=O)/[CH:1]=C/c1ccncc1.[O-][N+]([O-])=[CH2:2]>>COC(=O)[CH:1](C=C1C=C[N-]C=C1)[CH2:2][N+](=O)[O-]
formed C1-C2
energy change -3.3 kcal/mol

CO[C:1](=O)/C=C/c1ccncc1.[O-][N+]([O-])=[CH2:2]>>CO[C:1]([O-])(/C=C/c1ccncc1)[CH2:2][N+](=O)[O-]
formed C1-C2
energy change +6.8 kcal/mol